Lowest calculated barriers found (electronic energies, gas phase; reactants and products apart; closed-shell steps only; machine-learned potential, ±0.04 eV)

CON(CN)C(O)N=C(C)C
  CC(C)/N=C\O.CO/N=C\N   ΔE +0.09 eV   activation energy 2.48 eV
  CON1CNC(C)(C)NC1O   ΔE -0.42 eV   activation energy 2.63 eV
  CC(C)=NC(O)/N=C/N.CO   ΔE -1.14 eV   activation energy 2.68 eV  (loss of methanol)


BC1=C(C)CO1.CC=C=C=CS
  CC=C=C([BH2-]C1=[O+]CC1C)C=S   ΔE -1.34 eV   activation energy 0.48 eV  (addition)
  C=C1C[O+]=C1[BH2-]C(/C=C\C)=C/S   ΔE -1.26 eV   activation energy 0.63 eV  (addition)
  C=CC([BH2-]C1=[O+]CC1C)=C=CS   ΔE -0.99 eV   activation energy 0.72 eV  (addition)
  C=C1C[O+]=C1[BH2-]C(C)C#CCS   ΔE -0.63 eV   activation energy 0.91 eV  (addition)
  B[C@]1(/C(C#CS)=C/C)OC[C@@H]1C   ΔE -1.29 eV   activation energy 1.04 eV  (addition)
  CCC#CC(S)BC1=C(C)CO1   ΔE -1.72 eV   activation energy 1.24 eV  (addition)
  BC1(C(=C=CC)CS)OC=C1C   ΔE -1.19 eV   activation energy 1.50 eV  (addition)